Computed barriers and reaction energies (gas phase, no zero-point energy; reactants and products apart; closed-shell steps only)

reactant: N=[C:1]=C1[O:2][CH2:3][CH2:4][S:5]1
product: N=[C:1]1C(=[O:2])[S:5]1.[CH2:3]=[CH2:4]
bonds: broken O2–C3, C4–S5; formed C1–S5
reaction energy: 54 ± 2 kJ/mol
barrier: 186 ± 2 kJ/mol

reactant: C(=C1OCC[S:2]1)=[NH:1]
product: C([C-]1OCC[SH+:2]1)#[N:1]
bonds: broken N1–H3; formed S2–H3
reaction energy: 113 ± 2 kJ/mol
barrier: 270 ± 2 kJ/mol


reactant: CCC1CC(=[C:2]=O)N=C[CH2:1]1
product: CCC1CC([CH:2]=O)=NC=[CH:1]1
bonds: broken C1–H3; formed C2–H3
reaction energy: -25 ± 3 kJ/mol
barrier: 271 ± 3 kJ/mol

reactant: O=[C:3]=[C:2]1CC(C[CH3:1])CC=N1
product: O=[CH:3][C@@:2]12C[C@@H](CC=N1)C[CH2:1]2
bonds: broken C1–H4; formed C1–C2, C3–H4
reaction energy: -68 ± 3 kJ/mol
barrier: 294 ± 3 kJ/mol

reactant: C[CH2:1][CH:2]1CC(=C=O)[N:4]=C[CH2:3]1
product: C/[CH:1]=[CH:2]/CC(=C=O)[NH:4]C=[CH2:3]
bonds: broken C1–H5, C2–C3; formed N4–H5
reaction energy: 116 ± 3 kJ/mol
barrier: 321 ± 3 kJ/mol

reactant: CC[CH:1]1[CH2:2]C=N[C:3](=C=O)[CH2:4]1
product: CC[CH:1]=[CH2:4].O=C=[C:3]=NC=[CH2:2]
bonds: broken C1–C2, C3–C4
reaction energy: 288 ± 3 kJ/mol
barrier: 329 ± 3 kJ/mol

reactant: CCC1[CH2:1]C=N[C:2](=C=O)[CH2:3]1
product: CCC(/[CH:1]=C\N=[C:2]=C=O)[CH3:3]
bonds: broken C1–H4, C2–C3; formed C3–H4
reaction energy: 171 ± 3 kJ/mol
barrier: 487 ± 3 kJ/mol


reactant: CCB[B:1](C)[S:2][C:3](C)(C)[F:4]
product: CCB[B:1](C)[F:4].C[C:3](C)=[S:2]
bonds: broken B1–S2, C3–F4; formed B1–F4
reaction energy: 28 ± 3 kJ/mol
barrier: 124 ± 3 kJ/mol

reactant: CB(SC(C)(F)[CH3:3])[BH:2][CH2:1]C
product: CB1SC(C)(F)[CH2:3][BH:2]1.C[CH3:1]
bonds: broken C1–B2, C3–H4; formed C1–H4, B2–C3
reaction energy: 34 ± 3 kJ/mol
barrier: 151 ± 3 kJ/mol

reactant: CC[BH:1][B:2](SC(C)(C)F)[CH3:3]
product: CC[BH:1][CH2:3][BH:2]SC(C)(C)F
bonds: broken B1–B2, B1–H4, C3–H5; formed B1–C3, B1–H5, B2–H4
reaction energy: -19 ± 3 kJ/mol
barrier: 164 ± 3 kJ/mol

reactant: CCBB(C)S[C:1](C)([CH3:2])[F:3]
product: CCBB(C)S[C:1](C)=[CH2:2].[FH:3]
bonds: broken C1–F3, C2–H4; formed F3–H4
reaction energy: 83 ± 3 kJ/mol
barrier: 259 ± 3 kJ/mol


reactant: CC1=[N:3][C:4]1(O)F.CCC(S)[CH2:1][SH:2]
product: CC[C@@H](S)[CH2:1]/[N:3]=C(/C)[C@:4](O)(F)[SH:2]
bonds: broken C1–S2, N3–C4; formed C1–N3, S2–C4
reaction energy: -133 ± 4 kJ/mol
barrier: 267 ± 9 kJ/mol


reactant: C[C@H]1CNOC[C@@:2]1([B:1](C)C)[SH:3]
product: CC1CNOC[C:2]1=[S:3].C[BH:1]C
bonds: broken B1–C2, S3–H4; formed B1–H4
reaction energy: 126 ± 3 kJ/mol
barrier: 169 ± 3 kJ/mol

reactant: CB(C)[C@@]1(S)[C@H](C)C[NH:3][O:2][CH2:1]1
product: CB(C)[C@@](S)([C@H](C)C[NH2:3])[CH:1]=[O:2]
bonds: broken C1–H4, O2–N3; formed N3–H4
reaction energy: -118 ± 3 kJ/mol
barrier: 269 ± 9 kJ/mol

reactant: CB(C)[C@@]1(S)C[O:1][NH:2][CH2:3][C@@H]1C
product: CB(C)[C@@](S)(C[OH:1])[C@@H](C)[CH:3]=[NH:2]
bonds: broken O1–N2, C3–H4; formed O1–H4
reaction energy: -104 ± 3 kJ/mol
barrier: 269 ± 9 kJ/mol

reactant: CB(C)[C@@:1]1([SH:2])CONC[C@@H:3]1C
product: CB(C)[C:1](CONC[CH2:3]C)=[S:2]
bonds: broken C1–C3, S2–H4; formed C3–H4
reaction energy: 74 ± 3 kJ/mol
barrier: 291 ± 3 kJ/mol

reactant: CB(C)[C@:1]1([SH:2])[C@@H](C)CNO[CH2:3]1
product: CB(C)[C:1](C(C)CNO[CH3:3])=[S:2]
bonds: broken C1–C3, S2–H4; formed C3–H4
reaction energy: 67 ± 3 kJ/mol
barrier: 463 ± 3 kJ/mol


reactant: C1C[CH:2]([SiH3:1])[CH2:4][O:3]C1
product: C(C[CH:2]=[CH2:4])C[O:3][SiH3:1]
bonds: broken Si1–C2, O3–C4; formed Si1–O3
reaction energy: -45 ± 2 kJ/mol
barrier: 225 ± 2 kJ/mol

reactant: [SiH3][CH:1]1CCC[O:2][CH2:3]1
product: [SiH3][C:1](CCC[OH:2])=[CH2:3]
bonds: broken C1–H4, O2–C3; formed O2–H4
reaction energy: 49 ± 2 kJ/mol
barrier: 307 ± 2 kJ/mol

reactant: [SiH3]C1C[CH2:1][CH2:2][O:3]C1
product: [SiH3]C(C[CH:1]=[CH2:2])C[OH:3]
bonds: broken C1–H4, C2–O3; formed O3–H4
reaction energy: 56 ± 2 kJ/mol
barrier: 343 ± 2 kJ/mol

reactant: [SiH3]C1CC[CH2:1][O:2][CH2:3]1
product: [SiH3]C(CC[CH:1]=[O:2])[CH3:3]
bonds: broken C1–H4, O2–C3; formed C3–H4
reaction energy: 9 ± 2 kJ/mol
barrier: 368 ± 9 kJ/mol

reactant: [SiH3]C1CC[CH2:1][O:2][CH2:3]1
product: [SiH3]C(CC[CH3:1])[CH:3]=[O:2]
bonds: broken C1–O2, C3–H4; formed C1–H4
reaction energy: -7 ± 2 kJ/mol
barrier: 383 ± 9 kJ/mol